Calculated barriers (electronic energies, gas phase; relative to separate molecules)

reaction, barrier (kcal/mol)
CCSC(/C=N/C)CC>>CC/C=C/NC.CC=S,42.0 ± 0.6
CCSC(/C=N/C)CC>>CCS/C(=C\NC)CC,67.8 ± 0.6
CCSC(/C=N/C)CC>>C=C.CC[SH+]/C=C/[N-]C,80.3 ± 0.6
C=C=N/C(F)=C(\S)CCO>>Cc1nc(F)c(CCO)s1,30.4 ± 0.7
C=C=N/C(F)=C(\S)CCO>>C=C=NC(F)C(=C)S.C=O,49.2 ± 0.7
C=C=N/C(F)=C(\S)CCO>>C=C1N=C(F)C(CCO)S1,50.8 ± 0.7
C=C=N/C(F)=C(\S)CCO>>C=C/N=C(F)\C(S)=C/CO,80.7 ± 0.7
C1COSO1>>C=C.O=S=O,34.8 ± 2.0
OCCNCF>>C=NCCO.F,47.1 ± 0.5
OCCNCF>>C=CNCF.O,73.9 ± 0.4
OCCNCF>>F.OC1CNC1,73.9 ± 0.6
OCCNCF>>C=CO.NCF,83.5 ± 0.4
OCCNCF>>C=O.CNCF,85.2 ± 0.4
COC1=C=CNOC1>>C=O.COC#CC=N,20.9 ± 0.6
COC1=C=CNOC1>>CC1=CNOCC1=O,44.3 ± 0.6
NC1=C(N)OC1>>C=C(N)C(N)=O,21.8 ± 0.4
NC1=C(N)OC1>>N=C1COC1=N.[H][H],69.9 ± 0.4
C/C=N\NCF.C=CN(C)C=C>>C=CN(C)C(C)N(C=C)NCF,37.7 ± 0.8
NC1(C=S)CC1>>N[C@]12CC[C@H]1S2,34.4 ± 0.4
NC1(C=S)CC1>>CCC(N)=C=S,43.9 ± 2.0
NC1(C=S)CC1>>[NH3+]C1(C=S)[CH-]C1,66.0 ± 0.5